Calculated barriers (gas phase, no zero-point energy; closed-shell steps only)

From C=CCCCOc1ccccc1
* c1ccc(OC2CCCC2)cc1, Ea = 101.8 ± 0.6 kcal/mol

* * *

From CC(C)CCCC#N
* C=C=N.C=CC(C)C, Ea = 72.3 ± 0.6 kcal/mol
* CC(C)C1CC[C]N1, Ea = 90.8 ± 0.6 kcal/mol
* CC(C)CCC=C=N, Ea = 93.7 ± 0.6 kcal/mol
* C#N.C=CCC(C)C, Ea = 101.1 ± 0.6 kcal/mol
* CC1CCC[C]NC1, Ea = 103.4 ± 0.6 kcal/mol

* * *

From COC(=O)CCC(=O)OO
* COC(=O)CCC1(O)OO1, Ea = 53.0 ± 0.4 kcal/mol
* COC1(O)CC=C(OO)O1, Ea = 55.1 ± 0.4 kcal/mol
* COC1=CCC(O)(OO)O1, Ea = 64.0 ± 0.4 kcal/mol
* CO.O=C=CCC(=O)OO, Ea = 77.9 ± 0.4 kcal/mol
* COC(=O)CC=C=O.OO, Ea = 80.1 ± 0.4 kcal/mol
* C=O.O=CCCC(=O)OO, Ea = 82.7 ± 0.4 kcal/mol

* * *

From CC[N+](=O)[O-]
* C=C.O=NO, Ea = 51.6 ± 0.4 kcal/mol
* CCON=O, Ea = 65.5 ± 0.4 kcal/mol
* C/C=[N+](\[O-])O, Ea = 66.1 ± 0.4 kcal/mol
* C/C=[N+](/[O-])O, Ea = 70.1 ± 0.4 kcal/mol

* * *

From C[C@@H]1O[C@H](Cl)ON1S
* CC(N=S)OC=O.Cl, Ea = 20.7 ± 0.6 kcal/mol
* CC(OC=O)N(S)Cl, Ea = 42.5 ± 2.1 kcal/mol
* C[C@@H](N=S)O[C@@H](O)Cl, Ea = 46.0 ± 0.6 kcal/mol

* * *

From C[C@@]12C[C@H](Cl)[C@]1(N)C2
* C[C@H]1C=C(N)[C@@H](Cl)C1, Ea = 52.9 ± 2.1 kcal/mol
* C[C@H]1CC(=N)[C@@H](Cl)C1, Ea = 55.6 ± 2.1 kcal/mol
* CC1(CCCl)CC1=N, Ea = 97.8 ± 0.6 kcal/mol